Computed reactions and their energies (gas phase, electronic energies; reactants and products apart; closed-shell steps only; machine-learned potential, ±1 kcal/mol)

reactant: CCO/C=N/C(N)=N/OC
product: C=C.CO/N=C(N)/N=C/O
reaction energy: +18.6 kcal/mol

reactant: CCO/C=N/C(N)=N/OC
product: CCO/C=N/C(=N)NOC
reaction energy: +8.7 kcal/mol

reactant: CCO/C=N/C(N)=N/OC
product: C.CCO/C=N/C(=N)N=O
reaction energy: +31.4 kcal/mol

reactant: C=C(F)C(=S)C1=NOO1.C[SiH2]CC=O
product: C/C(F)=C(\S[SiH](C)CC=O)C1=NOO1
reaction energy: -49.5 kcal/mol

reactant: C=C(F)C(=S)C1=NOO1.C[SiH2]CC=O
product: C[SiH2]CC(=O)S/C(C1=NOO1)=C(\C)F
reaction energy: -35.4 kcal/mol

reactant: C=C(F)C(=S)C1=NOO1.C[SiH2]CC=O
product: C[SiH2]CC(=O)C/C(F)=C(\S)C1=NOO1
reaction energy: -27.4 kcal/mol

reactant: C=C(F)C(=S)C1=NOO1.C[SiH2]CC=O
product: C[SiH2]/C=C\OC(C)(F)C(=S)C1=NOO1
reaction energy: -11.4 kcal/mol